Easiest reactions found, calculated (electronic energies, gas phase; products apart; closed-shell steps only)

reaction, reaction energy, barrier (kcal/mol)
C/C=C(/S)C(O)NC >> C/C=C(/S)C=O.CN  12 ± 1  36 ± 1
C/C=C(/S)C(O)NC >> C/C=C(S)\C=N/C.O  14 ± 1  52 ± 1
C/C=C(/S)C(O)NC >> C=N.CC/C(S)=C/O  17 ± 1  56 ± 1
C/C=C(/S)C(O)NC >> C=C/C(S)=C\NC.O  12 ± 1  57 ± 1
C/C=C(/S)C(O)NC >> C/C=C(S)\C=N\C.O  9 ± 1  58 ± 1
C/C=C(/S)C(O)NC >> CC[C@]1(S)O[C@@H]1NC  12 ± 1  69 ± 1
C[SiH2]C1(N)C=CCN1N >> C[SiH2]c1cccn1N.N  -14 ± 1  52 ± 1
C[SiH2]C1(N)C=CCN1N >> C[SiH2]C1(N)C=CC=N1.N  -20 ± 1  62 ± 2
C[SiH2]C1(N)C=CCN1N >> C=CCN(N)C(=N)[SiH2]C  1 ± 1  75 ± 1
C[SiH2]C1(N)C=CCN1N >> C[SiH2]C(=N)/C=C\CNN  11 ± 1  87 ± 1
C=COC[S+]1[BH-](C)C1(C)F >> C=COCSB(C)C(C)F  -25 ± 1  25 ± 1
C=COC[S+]1[BH-](C)C1(C)F >> C=COCSC(=C)BC.F  14 ± 1  64 ± 1
C#CC(=C=O)C(C)N=N >> C#C/C(C=O)=C\C.N#N  -57 ± 1  19 ± 1
C#CC(=C=O)C(C)N=N >> C#C/C(C=O)=C/C.N#N  -54 ± 1  20 ± 1
C#CC(=C=O)C(C)N=N >> C#C[C@H]1C(=O)[C@H]1C.N#N  -32 ± 1  41 ± 1
C#CC(=C=O)C(C)N=N >> C=C=C=C=O.C=CN=N  28 ± 1  66 ± 1
CNC1=C(C)CC=NN1 >> CNC1=C(C)C=C[N-][NH2+]1  32 ± 1  44 ± 1
CNC1=C(C)CC=NN1 >> C[N-]C1=C(C)CC=N[NH2+]1  46 ± 1  58 ± 1
CNC1=C(C)CC=NN1 >> CNC1=NN2CCC12C  29 ± 1  92 ± 1
C=C1CCC(OC)C1=O >> C=C1CCC=C1O.C=O  18 ± 1  57 ± 1
C=C1CCC(OC)C1=O >> C=C(C=O)C/C=C\OC  17 ± 1  91 ± 1
O[C@H]1O[C@]1(O)[SiH2]P >> O.O=CC(=O)[SiH2]P  -2 ± 1  23 ± 1
O[C@H]1O[C@]1(O)[SiH2]P >> O=C(O)C(O)[SiH2]P  -35 ± 1  33 ± 1
O[C@H]1O[C@]1(O)[SiH2]P >> O=C([SiH2]P)C(O)O  -16 ± 1  33 ± 1
O[C@H]1O[C@]1(O)[SiH2]P >> O=CC(O)(O)[SiH2]P  -14 ± 1  37 ± 1
O[C@H]1O[C@]1(O)[SiH2]P >> O/C(=[SiH]\P)C(O)O  9 ± 1  49 ± 1
CC/N=C1\[C@H]2O[C@@]12F >> CCN=C=CC(=O)F  -88 ± 1  13 ± 1
CC/N=C1\[C@H]2O[C@@]12F >> CCN=C=C(F)C=O  -58 ± 1  25 ± 1